Computed reactions, easiest found (gas phase, electronic energies; reactants and products apart; closed-shell steps only)

reaction, barrier, reaction energy (kcal/mol)
CC/C([SiH3])=C(\C)ON>>CC/C=C(\C)ON[SiH3]  40 ± 1  -5 ± 1
CC/C([SiH3])=C(\C)ON>>C=C=C([SiH3])CC.NO  82 ± 1  32 ± 1
CCC=C=C1CC1C>>C=CCC#CCCC  42 ± 1  -15 ± 1
CCC=C=C1CC1C>>C=C1/C(=C\CC)C1C  47 ± 2  -3 ± 1
CCC=C=C1CC1C>>C/C=C\C#CCCC  62 ± 1  -20 ± 1
CCC=C=C1CC1C>>C=CC(=C)/C=C/CC  69 ± 1  -29 ± 1
C=CC(CS)=C(C)C>>CC1(C)CC=C1CS  46 ± 1  7 ± 1
C=CC(CS)=C(C)C>>C=CC1(C(C)C)CS1  54 ± 2  -1 ± 1
C=CC(CS)=C(C)C>>C=CC(=C)C(=C)C.S  54 ± 1  20 ± 1
C=CC(CS)=C(C)C>>C=S.CC=C=C(C)C  54 ± 1  39 ± 1
C=CC(CS)=C(C)C>>CC(C)=C1CCSC1  61 ± 2  -16 ± 1
C/C=C1\C(=O)C=CN1C>>C=Cc1c(O)ccn1C  30 ± 1  3 ± 1
C/C=C1\C(=O)C=CN1C>>C\C=C1/O/C1=C/C=N/C  74 ± 1  58 ± 1
C/C=C1\C(=O)C=CN1C>>C=[N+]1CC=C([O-])/C1=C\C  86 ± 1  48 ± 1
C/C=C1\C(=O)C=CN1C>>C=CC1=[N+](C)CC=C1[O-]  104 ± 1  28 ± 1
CC(CN)/N=C/OC(=O)F>>C/C=N/COC(=O)F.C=N  55 ± 1  24 ± 1
CC(CN)/N=C/OC(=O)F>>C/C=N\COC(=O)F.C=N  59 ± 1  27 ± 1
CC(CN)/N=C/OC(=O)F>>C=N.CC/N=C/OC(=O)F  108 ± 1  24 ± 1
C=CC(F)F.Cn1[nH]ssn1F>>Cn1n(F)ssn1CCC(F)F  55 ± 1  -20 ± 1
C=CC(F)F.Cn1[nH]ssn1F>>CC(C(F)F)n1ssn(F)n1C  66 ± 1  -19 ± 1